Easiest reactions found, calculated (gas phase, electronic energies; reactants and products apart; closed-shell steps only)

From C/C(O)=C/NS.N#CC(=S)SN

| product | barrier (kJ/mol) | reaction energy (kJ/mol) |
|---|---|---|
| CC(=O)[C@@H](NS)[C@](S)(C#N)SN | 70 ± 4 | -79 ± 4 |
| CC(=O)C(NS)C(=N)C(=S)SN | 118 ± 4 | -71 ± 4 |
| C[C@@](O)(/C=N\S)S[C@H](C#N)SN | 128 ± 4 | -47 ± 4 |
| CC(=O)C(/N=C/C(=S)SN)NS | 173 ± 4 | -66 ± 4 |
| CC(O)(CNS)NSC(=S)C#N | 175 ± 4 | -69 ± 4 |
| CC(O)(/C=N\S)/N=C/C(=S)SN | 202 ± 4 | -44 ± 4 |

From C/C=N/C(N=N)=C1/CC1C

| product | barrier (kJ/mol) | reaction energy (kJ/mol) |
|---|---|---|
| CCN=C=C1CC1C.N#N | 77 ± 3 | -181 ± 3 |
| C/C=N/C1=NNC/C1=C\C | 163 ± 3 | -178 ± 3 |

From C=C(P)C(F)=S.CNN1SC=C1CN

| product | barrier (kJ/mol) | reaction energy (kJ/mol) |
|---|---|---|
| CNN1S[C@@H]2CC(P)=C(F)S[C@@]21CN | 5 ± 5 | -170 ± 4 |
| C/C(P)=C(/F)SN(C)N1SC=C1CN | 172 ± 4 | -38 ± 4 |

From CC[C@@H]1OC[C@@H]2C=CC[C@]12C

| product | barrier (kJ/mol) | reaction energy (kJ/mol) |
|---|---|---|
| CCC(OC)C1(C)C=CC=C1 | 322 ± 2 | +85 ± 2 |
| CC[C@@H]1[OH+]CC2=C[CH-]C[C@@]21C | 393 ± 2 | +392 ± 2 |
| CCC1OCC/C=C\C=C/1C | 570 ± 2 | +77 ± 2 |

From CC(=O)NF

| product | barrier (kJ/mol) | reaction energy (kJ/mol) |
|---|---|---|
| C/C(O)=N\F | 175 ± 1 | +5 ± 2 |
| CN=C=O.F | 241 ± 2 | -165 ± 2 |
| CC1(F)NO1 | 255 ± 9 | +26 ± 1 |
| C=C(O)NF | 296 ± 1 | +81 ± 1 |
| C=C=O.NF | 299 ± 1 | +143 ± 1 |
| C.O=C=NF | 327 ± 2 | +122 ± 2 |

From N=C1CCC(N=O)C1=O

| product | barrier (kJ/mol) | reaction energy (kJ/mol) |
|---|---|---|
| N=C1CC=CC1=O.N=O | 198 ± 3 | +83 ± 3 |
| N=C1CC/C(=N/O)C1=O | 232 ± 3 | -54 ± 3 |
| N=C1CCC(N=O)=C1O | 286 ± 3 | -24 ± 3 |
| C=CC(N=O)C(=O)C=N | 369 ± 3 | +94 ± 3 |
| CCC(N=O)C(=O)C#N | 423 ± 3 | +33 ± 3 |

From C=C=NC(=C)CC=O

| product | barrier (kJ/mol) | reaction energy (kJ/mol) |
|---|---|---|
| C=C=CC=O.CC#N | 191 ± 2 | +9 ± 2 |
| C=C=NC(=C)C.[C-]#[O+] | 203 ± 2 | -9 ± 2 |
| C#CCC=O.CC#N | 212 ± 2 | +32 ± 2 |
| C#C/N=C(\C)CC=O | 238 ± 2 | +29 ± 2 |

From C=NC(C)C(C)(C)CN

| product | barrier (kJ/mol) | reaction energy (kJ/mol) |
|---|---|---|
| CC1NCNCC1(C)C | 205 ± 3 | -56 ± 3 |
| C/C=N/C.CC(C)=CN | 223 ± 3 | +67 ± 3 |
| C/C=N/C.C=C(C)CN | 242 ± 3 | +87 ± 3 |
| C/C=N\C.C=C(C)CN | 258 ± 3 | +102 ± 3 |
| C=CC(C)(C)CN.C=N | 283 ± 3 | +95 ± 3 |
| C.C=NC(C)C(=C)CN | 394 ± 9 | +91 ± 3 |
| C=N.C=NC(C)C(C)C | 443 ± 3 | +95 ± 3 |